Computed reactions, easiest found (electronic energies, gas phase; from a machine-learned potential, ±0.03 eV)

From C=CCN(CC)CC(C)=S
→ CCN1C=C(C)SC(C)C1: activation energy 1.63 eV   ΔE = -1.13 eV
→ C=CCN(/C=C(\C)S)CC: activation energy 2.40 eV   ΔE = 0.11 eV  ([1,3] hydrogen shift)
→ CCN1CCCCC(=S)C1: activation energy 3.69 eV   ΔE = -0.77 eV